Lowest calculated barriers found (electronic energies, gas phase; products apart; ±3 kJ/mol)

reactant: C[C@H](F)C1=C(Cl)[C@@H](O)C1
product: C=C(/C(Cl)=C/O)C(C)F
barrier: 120 kJ/mol
reaction energy: -44 kJ/mol

reactant: C[C@H](F)C1=C(Cl)[C@@H](O)C1
product: C=CC1=C(Cl)C(O)C1.F
barrier: 248 kJ/mol
reaction energy: 43 kJ/mol

reactant: C[C@H](F)C1=C(Cl)[C@@H](O)C1
product: C/C=C1\CC(O)=C1Cl.F
barrier: 287 kJ/mol
reaction energy: 34 kJ/mol

reactant: C[C@H](F)C1=C(Cl)[C@@H](O)C1
product: C[C@H](F)[C@@]1(O)CC=C1Cl
barrier: 317 kJ/mol
reaction energy: -7 kJ/mol

reactant: C[C@H](F)C1=C(Cl)[C@@H](O)C1
product: CC(F)/C(=C\Cl)CC=O
barrier: 321 kJ/mol
reaction energy: -52 kJ/mol

reactant: C[C@H](F)C1=C(Cl)[C@@H](O)C1
product: C/C(=C(/Cl)C=O)C(C)F
barrier: 328 kJ/mol
reaction energy: -64 kJ/mol

reactant: C[C@H](F)C1=C(Cl)[C@@H](O)C1
product: C/C(F)=C1\CC=C1Cl.O
barrier: 341 kJ/mol
reaction energy: 59 kJ/mol